Loss of ethanol, calculated (gas phase, no zero-point energy; products apart; closed-shell steps only)

(barrier, reaction energy; kcal/mol)
CCC(O)(CCO)N(C)O | CCC(=O)N(C)O.CCO | 86 ± 1 | -2 ± 1
CCOC1NC1=C=C(C)Cl | CC(Cl)=C=C1C=N1.CCO | 54 ± 1 | 26 ± 1
CCOC/C(=C/S)C(C)N | C=C(C=S)C(C)N.CCO | 63 ± 1 | 11 ± 1
CCSC(C)(CCO)NC | CCO.CCS/C(C)=N/C | 91 ± 2 | 11 ± 1
CCN(C)C(=O)O | CCO.CN=C=O | 109 ± 1 | 30 ± 1
CCOC(=O)PC | CCO.CP=C=O | 60 ± 1 | 28 ± 1